Calculated reaction path (gas phase, no zero-point energy; from a machine-learned potential, ±0.02 eV)

NN/C=C(/S)SCP → C=P.NNCC(=S)S

Start (Å)
N 1.197 0.924 -2.775
N 0.640 0.744 -1.490
C 0.691 -0.499 -0.906
C -0.216 -1.004 -0.041
S 0.210 -2.444 0.884
S -1.745 -0.190 0.248
C -1.570 0.292 1.986
P -0.201 1.445 2.447
H 1.052 0.100 -3.346
H 2.192 1.074 -2.677
H -0.244 1.219 -1.394
H 1.577 -1.076 -1.142
H -0.847 -3.191 0.530
H -2.519 0.762 2.247
H -1.473 -0.609 2.592
H -0.394 2.372 1.399
H 0.833 0.758 1.773

Saddle point (Å), 1.63 eV above the start
N 0.714 1.040 -2.629
N 0.546 1.292 -1.234
C 0.842 0.146 -0.417
C -0.081 -0.957 -0.331
S 0.614 -2.479 0.181
S -1.701 -0.586 -0.129
C -1.617 0.337 1.802
P -0.122 1.146 2.264
H 0.488 0.073 -2.849
H 1.687 1.195 -2.853
H -0.424 1.548 -1.100
H 1.894 -0.130 -0.490
H -0.539 -3.038 0.563
H -2.443 1.017 1.624
H -1.896 -0.536 2.379
H 0.712 0.604 0.726
H 0.507 0.005 2.825

Product (Å), 0.83 eV from the start
N 0.332 0.947 -2.854
N 0.543 1.301 -1.492
C 0.950 0.217 -0.637
C -0.048 -0.916 -0.426
S 0.716 -2.306 0.294
S -1.632 -0.806 -0.767
C -1.494 0.474 2.492
P -0.123 1.195 3.109
H -0.115 0.038 -2.936
H 1.238 0.903 -3.301
H -0.327 1.694 -1.157
H 1.886 -0.201 -1.018
H -0.409 -3.016 0.436
H -2.210 1.077 1.948
H -1.734 -0.575 2.593
H 1.163 0.621 0.358
H 0.448 0.031 3.688

Bond lengths, start to saddle to product (Å; atoms in order): S6–C7 1.81, 2.14, 3.50; P8–H16 1.41, 1.83, 3.09; C3–H16 3.84, 1.24, 1.10